Calculated reactions (gas phase, no zero-point energy; products apart; closed-shell steps only)

reactant: CC[C:1](C(C)=N)([NH:2]C)[NH:3]O
product: CC/[C:1](C(C)=N)=[N:3]/O.C[NH2:2]
bonds: broken C1-N2, N3-H4; formed N2-H4
reaction energy: 27 ± 3 kJ/mol
barrier: 216 ± 3 kJ/mol

reactant: CCC(NC)([NH:1]O)[C:2](C)=[NH:3]
product: CC[C@@]1(NC)[N:1](O)[C@:2]1(C)[NH2:3]
bonds: broken N1-H4; formed N1-C2, N3-H4
reaction energy: 47 ± 3 kJ/mol
barrier: 229 ± 3 kJ/mol

reactant: CC[C:1](NO)(C(C)=[NH:4])[NH:2][CH3:3]
product: CC/[C:1](NO)=C(/C)[NH2:4].[NH:2]=[CH2:3]
bonds: broken C1-N2, C3-H5; formed N4-H5
reaction energy: 93 ± 3 kJ/mol
barrier: 265 ± 3 kJ/mol

reactant: CCC(NC)(C(C)=N)[NH:1][OH:2]
product: CCC(NC)(C(C)=N)[NH2+:1][O-:2]
bonds: broken O2-H3; formed N1-H3
reaction energy: 59 ± 3 kJ/mol
barrier: 266 ± 3 kJ/mol

reactant: CC[C:1](NC)([NH:2][OH:3])[C:4](C)=N
product: CC[C:1](NC)=[NH:2].C[C:4](=N)[OH:3]
bonds: broken C1-C4, N2-O3; formed O3-C4
reaction energy: -170 ± 3 kJ/mol
barrier: 274 ± 3 kJ/mol

---

reactant: N[CH:1]1C=C(O)[C][O:2]1
product: N/[CH:1]=C\C(O)=C=[O:2]
bonds: broken C1-O2
reaction energy: -83 ± 2 kJ/mol
barrier: 79 ± 9 kJ/mol

---

reactant: C=CC[CH:1]=C=C=C(C)[NH2:2]
product: C=CC[CH2:1]C#CC(C)=[NH:2]
bonds: broken N2-H3; formed C1-H3
reaction energy: -43 ± 3 kJ/mol
barrier: 201 ± 3 kJ/mol

---

reactant: CC[CH2:4][N:3](C)[O:2]C(S)=[CH2:1]
product: CC/[CH:4]=[N:3]/C.SC([CH3:1])=[O:2]
bonds: broken O2-N3, C4-H5; formed C1-H5
reaction energy: -167 ± 3 kJ/mol
barrier: 98 ± 3 kJ/mol

reactant: CCCN(C)OC(=[CH2:1])[SH:2]
product: CCCN(C)OC([CH3:1])=[S:2]
bonds: broken S2-H3; formed C1-H3
reaction energy: -62 ± 3 kJ/mol
barrier: 203 ± 3 kJ/mol

---

reactant: C=C(C)[C@@]([C@H](N)O)([SH:1])[NH:2]C
product: C=C(C)[C@@]([C@H](N)O)([S-:1])[NH2+:2]C
bonds: broken S1-H3; formed N2-H3
reaction energy: 32 ± 3 kJ/mol
barrier: 125 ± 3 kJ/mol

reactant: CC(=[CH2:1])[C@:2](S)([C@H](N)O)[NH:3][CH3:4]
product: CC([CH3:1])=[C:2](S)C(N)O.[NH:3]=[CH2:4]
bonds: broken C2-N3, C4-H5; formed C1-H5
reaction energy: 62 ± 3 kJ/mol
barrier: 201 ± 3 kJ/mol

reactant: C=C(C)[C@@](S)(NC)[C@H:1]([NH2:2])[OH:3]
product: C=C(C)C(S)(NC)[CH:1]=[NH:2].[OH2:3]
bonds: broken C1-O3, N2-H4; formed O3-H4
reaction energy: 57 ± 3 kJ/mol
barrier: 230 ± 3 kJ/mol

reactant: C=C(C)[C@@:1](S)([NH:2]C)[C@@H:3](O)[NH2:4]
product: C=C(C)[C-:1](S)[NH2+:2]C.O[CH:3]=[NH:4]
bonds: broken C1-C3, N4-H5; formed N2-H5
reaction energy: 212 ± 3 kJ/mol
barrier: 246 ± 3 kJ/mol

reactant: CN[C@@](S)([C@H](N)[OH:3])[C:2](C)=[CH2:1]
product: CN[C@@]1(S)[C@H](N)[O:3][C:2]1(C)[CH3:1]
bonds: broken O3-H4; formed C1-H4, C2-O3
reaction energy: -4 ± 3 kJ/mol
barrier: 270 ± 3 kJ/mol

reactant: C[C:2]([C@](S)([C@H](N)O)[NH:3]C)=[CH2:1]
product: C[C:2]1([CH3:1])[C@](S)([C@H](N)O)[N:3]1C
bonds: broken N3-H4; formed C1-H4, C2-N3
reaction energy: 25 ± 3 kJ/mol
barrier: 320 ± 3 kJ/mol

---

reactant: CN/C(C)=[C:1](\[OH:2])[S:3]C
product: CNC(C)=[C:1]=[O:2].C[SH:3]
bonds: broken C1-S3, O2-H4; formed S3-H4
reaction energy: 114 ± 2 kJ/mol
barrier: 211 ± 2 kJ/mol

reactant: CS/C(=C(\C)[NH:2][CH3:1])[OH:3]
product: CSC(C(C)=[NH:2])=[O:3].[CH4:1]
bonds: broken C1-N2, O3-H4; formed C1-H4
reaction energy: -35 ± 2 kJ/mol
barrier: 274 ± 9 kJ/mol